Isomers, calculated energies in kJ/mol (gas phase, electronic energies; best shapes found)

C/C(=C(/O)CS)C(C)S < C[C@@H](S)[C@H](C)[C@@]1(O)CS1 < C[C@H](S)[C@H](C)[C@@]1(O)CS1
0, 3 ± 3, 6 ± 3

CONC[S-] < CSCN[O-] < [CH2-]SCNO
0, 69 ± 2, 99 ± 2

C=C1S/C1=C/C(C)=S < C#C/C(S)=C\C(C)=S < C#CC(=[SH+])CC(=C)[S-]
0, 19 ± 2, 194 ± 9

O=c1sc(CO)ccc1F < [O-]c1ccc(CO)[s+]c1F < O=C1[C@@H]2C=C(CO)S[C@]12F
0, 105 ± 3, 194 ± 3

CC#CB(C)C(C)F < CC1=CB1C(C)(C)F < CC#CBC(C)(C)F < C=C/C=B\C(C)(C)F
0, 16 ± 2, 40 ± 2, 111 ± 3

C[C@@H]1/C(=C/N)SC[C@@H]1C < C=CCS/C(=C\N)CC < C=CCC(N)C(=S)CC < C=C[CH-]/[S+]=C(/CC)CN
0, 88 ± 3, 90 ± 3, 227 ± 3

C=C1C(=O)CC1(S)C=N < C=C1ON=CC(S)=C1C < C=C1ONC=C(S)C1=C < C=C([O-])C(=C)C(=[SH+])C=N < C=C1O[NH+]=CC([S-])=C1C
0, 65 ± 3, 131 ± 3, 148 ± 9, 171 ± 3

CC1=[C-]CNO1 < [CH2-]C#CCNO < CC#CCN[O-] < CC#CC[N-]O < C/[C-]=C1/CNO1
0, 32 ± 2, 42 ± 2, 92 ± 2, 100 ± 2

C=CCC1=CCCC(=N)S1 < C=CCC(=S)CCCC#N < C=CC/C(S)=C/CCC#N < C=CC/C(S)=C/CC=C=N
0, 13 ± 3, 23 ± 3, 138 ± 3

C=N/C(C)=C/C(=O)F < C=NC/C=C\C(=O)F < F[C@@]12C=N[C@@H](CO1)C2 < C=N[C@@H]1C[C@@H]1C(=O)F < C=NC1C=C(F)OC1 < C=NC1[CH-][O+]=C(F)C1
0, 33 ± 2, 49 ± 2, 53 ± 2, 100 ± 2, 305 ± 9